[R]C#C with pyridine ([4+2] cycloaddition): calculated barriers for 5 substituents R (gas phase, no zero-point energy; relative to separate molecules; lowest routes found; from a machine-learned potential, ±0.8 kcal/mol)

R = 2-hydroxyethyl: C#CCCO.c1ccncc1 → OCCC1=C[C@H]2C=C[C@@H]1C=N2

barrier, reaction energy (kcal/mol)
R = silyl, 32.1, -8.1
R = 2-thienyl, 33.3, -14.9
R = H, 33.9, -13.8
R = isopropyl, 34.0, -13.2
R = 2-hydroxyethyl, 38.8, -12.3